Calculated reactions, lowest barriers found (gas phase, no zero-point energy; relative to separate molecules; ±0.8 kcal/mol)

Reactions of CONC#CCl.SC1=C(Cl)OC1
* CON/C(=C\Cl)C1(Cl)OCC1=S, energy change -60.2 kcal/mol   activation energy 11.0 kcal/mol  (addition)
* CON=C=C(Cl)[C@@]1(S)CO[C@@H]1Cl, energy change -50.3 kcal/mol   activation energy 22.6 kcal/mol  (addition)
* CON=C=C(Cl)[C@@]1(Cl)OC[C@@H]1S, energy change -52.3 kcal/mol   activation energy 23.2 kcal/mol  (addition)